Ring opening, calculated (gas phase, electronic energies; closed-shell steps only; from a machine-learned potential)

reaction energy in kcal/mol
- C[C@]12C[C@H](ON1CN)[SiH2]2 → CC1=[N+](CN)OC([SiH2-])C1: 37.5 ± 2.1
- NC[C@]1(C(=S)Cl)C[C@@H]1N → NC/C(CC=[NH2+])=C(\[S-])Cl: 18.6 ± 0.7
- CC1=NC2(Cl)CN=C2O1 → C=Nc1oc(C)nc1Cl: -35.0 ± 0.6
- CSC1=C(C(F)Cl)SN1 → CSC(=N)C(=S)C(F)Cl: -13.7 ± 0.6
- C=CC[C@H](C)O[C@@H]1CC=N1 → C=CCC(C)O/C=N/C=C: -16.3 ± 0.7
- O[C@]1(F)N[C@H]1[SiH3] → O/C(F)=[NH+]/[CH-][SiH3]: 25.5 ± 0.4